Calculated reactions (gas phase, no zero-point energy; relative to the pair in contact; products in contact; ±0.8 kcal/mol)

COP(=O)(OC)[O:2][CH2:1][CH2:3]F.[NH2-:4] → COP([O-])(OC)=[O:2].F[CH:3]=[CH2:1].[NH3:4] (loss of ammonia): broken C1-O2, C3-H5; formed H5-N4; activation energy 11.6 kcal/mol, energy change -51.4 kcal/mol

CO[P:1](=O)(OC)OCCF.[NH2-:2] → CO[P:1]([O-])(OC)(OCCF)[NH2:2] (addition): formed P1-N2; activation energy 13.9 kcal/mol, energy change -19.5 kcal/mol

COP(=O)(OC)[O:2][CH2:1]CF.[NH2-:3] → COP([O-])(OC)=[O:2].FC[CH2:1][NH2:3] (substitution at carbon): broken C1-O2; formed C1-N3; activation energy 15.0 kcal/mol, energy change -60.9 kcal/mol

COP(=O)(OC)OC[CH2:1][F:2].[NH2-:3] → COP(=O)(OC)OC[CH2:1][NH2:3].[F-:2] (substitution at carbon): broken C1-F2; formed C1-N3; activation energy 15.3 kcal/mol, energy change -43.6 kcal/mol